Lowest calculated barriers found (gas phase, no zero-point energy; products apart; closed-shell steps only; from a machine-learned potential)

C=NCC1(O)CONS1

| product | reaction energy (kJ/mol) | barrier (kJ/mol) |
|---|---|---|
| C=NCC(=O)CONS | 48 ± 3 | 197 ± 3 |
| C1NCC2(CONS2)O1 | -20 ± 3 | 211 ± 3 |
| C=NC.O=C1CONS1 | 55 ± 3 | 227 ± 3 |
| C=NCC1=CONS1.O | 72 ± 3 | 305 ± 3 |


CC1=C(C)C(N)([SiH3])O1

| product | reaction energy (kJ/mol) | barrier (kJ/mol) |
|---|---|---|
| CC(=O)/C(C)=C(/N)[SiH3] | -131 ± 2 | 25 ± 2 |
| CC(=O)C(C)C(=N)[SiH3] | -85 ± 2 | 157 ± 2 |


CC1=C[C@H](C)[C@@H](N)C(=O)[C@@H]1O

| product | reaction energy (kJ/mol) | barrier (kJ/mol) |
|---|---|---|
| CC1=C[C@H](C)[C@H]2N[C@@]2(O)[C@@H]1O | 77 ± 3 | 264 ± 3 |


C/C(O)=C/C1CN1C

| product | reaction energy (kJ/mol) | barrier (kJ/mol) |
|---|---|---|
| CC(=O)/C=C/N(C)C | -104 ± 2 | 185 ± 2 |
| CN[C@H]1C[C@H]1C(C)=O | -61 ± 2 | 199 ± 9 |
| C=[N+](C)[CH-]/C=C(/C)O | 65 ± 2 | 220 ± 2 |
| CN1CC=CC1(C)O | -99 ± 2 | 240 ± 9 |
| CC(=O)/C=C\N(C)C | -82 ± 2 | 281 ± 3 |
| C=C(O)/C=C/CNC | -38 ± 2 | 299 ± 2 |
| C=C(O)/C=C/N(C)C | -46 ± 2 | 348 ± 2 |